Easiest reactions found, calculated (gas phase, electronic energies; reactants and products apart; from a machine-learned potential, ±0.7 kcal/mol)

**C=C[C@H](C)[C@@](Cl)(C=O)CF**

| product | reaction energy (kcal/mol) | barrier (kcal/mol) | kind |
|---|---|---|---|
| C/C=C/CO/C=C(\Cl)CF | 17.1 | 49.4 | [3,3] sigmatropic shift |
| C=CC=C.O/C=C(/Cl)CF | 29.7 | 54.9 | loss of butadiene |
| C/C=C/C.O=C/C(Cl)=C/F | 22.6 | 58.3 |  |
| C[C@H]1CCC(=O)[C@@]1(Cl)CF | -22.4 | 68.8 |  |
| C=CC(C)/C(C=O)=C/F.Cl | 15.5 | 70.1 | loss of hydrogen chloride |
| C[C@@H]1OCC=C[C@]1(Cl)CF | -6.3 | 86.8 |  |

**C=C1C/C1=C\C.CS/C=C(/C)Cl**

| product | reaction energy (kcal/mol) | barrier (kcal/mol) | kind |
|---|---|---|---|
| CS[C@H]1CC2=C(C2)[C@@H](C)[C@@]1(C)Cl | -26.2 | 33.7 | [4+2] cycloaddition |